Calculated reactions, lowest barriers found (gas phase, electronic energies; products apart, ions in contact; closed-shell steps only; from a machine-learned potential)

{"reactant": "C[C@H]1CC[C@@H](F)CC1", "reactions_kj_mol": [{"product": "CC1CC=CCC1.F", "barrier": 257, "reaction_energy": 65, "error": 2, "type": "loss of hydrogen fluoride"}, {"product": "C[C@@H]1CC[C@H](CF)C1", "barrier": 384, "reaction_energy": 39, "error": 2}, {"product": "C/C=C\\CC(F)CC", "barrier": 528, "reaction_energy": 91, "error": 2}]}

{"reactant": "C=CCSB(C)CO", "reactions_kj_mol": [{"product": "CB1COCCCS1", "barrier": 248, "reaction_energy": -49, "error": 2}, {"product": "C[B-]12C[O+]1CCCS2", "barrier": 288, "reaction_energy": 17, "error": 3}, {"product": "C=C.C=[S+][B-]1(C)CO1", "barrier": 289, "reaction_energy": 200, "error": 3, "type": "loss of ethylene"}, {"product": "CB1SC[C@@H](C)[C@@H]1O", "barrier": 329, "reaction_energy": -104, "error": 3}, {"product": "CB(CO)SC1CC1", "barrier": 331, "reaction_energy": 22, "error": 9}, {"product": "C=CCSBC.C=O", "barrier": 365, "reaction_energy": 98, "error": 2, "type": "loss of formaldehyde"}]}

{"reactant": "CCSC1=NCCC1=C=N", "reactions_kj_mol": [{"product": "CCSC1=NCCC12C=N2", "barrier": 265, "reaction_energy": 74, "error": 3}, {"product": "CCSC1=C(C=N)CC=N1", "barrier": 300, "reaction_energy": -37, "error": 3, "type": "[1,5] hydrogen shift"}, {"product": "C/C=N\\C(=C=C=N)SCC", "barrier": 403, "reaction_energy": 129, "error": 3}]}

{"reactant": "CC/N=C1/CCC(C)=NO1", "reactions_kj_mol": [{"product": "CCNC1=CCC(C)=NO1", "barrier": 267, "reaction_energy": 24, "error": 3, "type": "[1,3] hydrogen shift"}, {"product": "CC/[NH+]=C1/CC=C(C)[N-]O1", "barrier": 291, "reaction_energy": 123, "error": 3, "type": "[1,4] hydrogen shift"}, {"product": "C=C(C)N=O.C=C=NCC", "barrier": 330, "reaction_energy": 264, "error": 3, "type": "retro-[4+2] cycloaddition"}, {"product": "C/C=N\\[C@@]12CC[C@]1(C)NO2", "barrier": 343, "reaction_energy": 169, "error": 9}]}

{"reactant": "CN(C(=O)Cl)C(=O)SN=O", "reactions_kj_mol": [{"product": "CN(N=O)C(=O)Cl.O=C=S", "barrier": 128, "reaction_energy": -26, "error": 3}, {"product": "CN1C(=O)[S+](Cl)C1=O.[N-]=O", "barrier": 166, "reaction_energy": 137, "error": 9}, {"product": "CN=C=O.O=NSC(=O)Cl", "barrier": 182, "reaction_energy": 67, "error": 3}, {"product": "CO/C(=N/C(=O)Cl)SN=O", "barrier": 276, "reaction_energy": 74, "error": 3, "type": "[1,3] shift of a group"}, {"product": "CO/C(Cl)=N/C(=O)SN=O", "barrier": 304, "reaction_energy": 76, "error": 3, "type": "[1,3] shift of a group"}]}

{"reactant": "CCC1=CCN(C)O1", "reactions_kj_mol": [{"product": "CCC(=O)C1CN1C", "barrier": 154, "reaction_energy": -91, "error": 9, "type": "[1,3] shift of a group"}]}

{"reactant": "NC1=CCC1P", "reactions_kj_mol": [{"product": "C=C/C(N)=C\\P", "barrier": 147, "reaction_energy": -38, "error": 2, "type": "ring opening"}, {"product": "N[C@@]12CC[C@@H]1P2", "barrier": 212, "reaction_energy": 9, "error": 2}, {"product": "N=C1CCC1P", "barrier": 332, "reaction_energy": -17, "error": 2, "type": "[1,3] hydrogen shift"}, {"product": "NC1=CC=C1.P", "barrier": 335, "reaction_energy": 258, "error": 9}, {"product": "N=C=CCCP", "barrier": 393, "reaction_energy": 7, "error": 2}]}

{"reactant": "O=CC1=C(F)C(=O)C1=O", "reactions_kj_mol": [{"product": "O=C=C(F)C(=C=O)C=O", "barrier": 127, "reaction_energy": 25, "error": 3, "type": "ring opening"}, {"product": "O=CC1=C(F)C1=O.[C-]#[O+]", "barrier": 220, "reaction_energy": 121, "error": 3, "type": "loss of carbon monoxide"}]}